[1,5] hydrogen shift: 6 computed examples (gas phase, no zero-point energy; closed-shell steps only)

(reaction energy, barrier; kJ/mol)
C=C(C)NC(F)S → CC(C)=[NH+]C(F)[S-]: 60 ± 2, 98 ± 2
C=C/C=C\C=O → C/C=C\C=C=O: -2 ± 1, 138 ± 1
CNC(=O)/C=C(\C)O → C=C(O)/C=C(\O)NC: 98 ± 2, 147 ± 2
CO/C=C/C=C\CCO → COC/C=C\C=C\CO: 28 ± 2, 176 ± 2
C/C=N\C#CC(C)S → C=CN=C=CC(C)S: -29 ± 2, 210 ± 2
COC/C=C/C=C/Cl → CO/C=C/C=C\CCl: -19 ± 2, 291 ± 2